Isomers, calculated energies in kcal/mol (electronic energies, gas phase; best shapes found; ±0.6 kcal/mol)

| isomer | energy |
|---|---|
| C1CN2CCC1O2 | 0.0 |
| ON1CC=CCC1 | 5.3 |
| C=CCC/C=N/O | 10.6 |
| CC/C=C\CN=O | 26.1 |

| isomer | energy |
|---|---|
| CCC(=O)/C(C)=C\F | 0.0 |
| CC1(CF)CCC1=O | 3.9 |
| C/C=C(O)/C(C)=C\F | 9.2 |
| C[C@H]1C(=O)[C@@]1(C)CF | 25.4 |
| CCC1(O)C/C1=C/F | 35.2 |

| isomer | energy |
|---|---|
| C=C(CO)/C(N)=N/O | 0.0 |
| CC(=C\O)/C(N)=N\O | 1.2 |
| CC1(/C(N)=N\O)CO1 | 15.9 |
| C/C(CO)=C(\N)N=O | 17.8 |

| isomer | energy |
|---|---|
| BrC1CCCC1 | 0.0 |
| CCC/C=C\Br | 17.5 |
| BrCC1CCC1 | 20.2 |